Easiest reactions found, calculated (gas phase, electronic energies; reactants and products apart; closed-shell steps only)

CC/C(=N\C)C(O)(F)Cl

| product | reaction energy (kcal/mol) | barrier (kcal/mol) |
|---|---|---|
| CC/C(=N\C)C(=O)F.Cl | +5 ± 1 | 37 ± 1 |
| CC/C(=N\C)C(=O)Cl.F | +7 ± 1 | 49 ± 1 |
| C.C=NC(=C)C(O)(F)Cl | +27 ± 1 | 83 ± 1 |
| C=N/C(CC)=C(/O)Cl.F | +26 ± 1 | 85 ± 1 |

---

N1=NN2OC2O1

| product | reaction energy (kcal/mol) | barrier (kcal/mol) |
|---|---|---|
| N#N.O=CN=O | -71 ± 2 | 10 ± 1 |

---

COC(=O)/C=C\Br.[N-]=[N+]=N

| product | reaction energy (kcal/mol) | barrier (kcal/mol) |
|---|---|---|
| COC(=O)[C@@H]1NN=N[C@@H]1Br | -24 ± 1 | 22 ± 1 |
| COC(=O)CC(Br)N=[N+]=[N-] | -23 ± 1 | 30 ± 1 |
| COC(=O)C(CBr)N=[N+]=[N-] | -20 ± 1 | 31 ± 1 |
| COC1(/C=C\Br)NN=NO1 | +19 ± 1 | 37 ± 1 |
| CO.[N-]=[N+]=NC(=O)/C=C\Br | +7 ± 1 | 42 ± 1 |

---

CC#C/C=C/C(=O)OC.c1ccncc1

| product | reaction energy (kcal/mol) | barrier (kcal/mol) |
|---|---|---|
| CC=C=CC(C(=O)OC)c1ccncc1 | -18 ± 1 | 61 ± 1 |

---

COC/C=C\C(=O)OC.O=[O+][O-]

| product | reaction energy (kcal/mol) | barrier (kcal/mol) |
|---|---|---|
| COC[C@@H]1OOO[C@@H]1C(=O)OC | -51 ± 1 | 6 ± 1 |
| COC(=O)/C=C\COCOOO | -51 ± 1 | 19 ± 2 |

---

C=CC(=O)OC.O=CO

| product | reaction energy (kcal/mol) | barrier (kcal/mol) |
|---|---|---|
| C=CC(O)(OC)OC=O | +7 ± 1 | 16 ± 1 |
| COC(=O)CCOC=O | -15 ± 1 | 32 ± 1 |
| COC1=CCOC(O)O1 | +17 ± 1 | 38 ± 1 |
| COC(=O)C(C)OC=O | -15 ± 1 | 39 ± 1 |
| CO/C(O)=C/CC(=O)O | -5 ± 1 | 51 ± 1 |
| C/C=C(/OC)OC(=O)O | -1 ± 1 | 56 ± 1 |
| C=C=C(OC)OC(O)O | +45 ± 1 | 59 ± 1 |
| C=C(C=O)C(=O)OC.O | +8 ± 1 | 76 ± 1 |
| CO/C(O)=C\CC(=O)O | -2 ± 1 | 83 ± 1 |